Calculated reactions and barriers (gas phase, no zero-point energy; reactants and products apart; from a machine-learned potential)

CC(NC[NH2+:1][C:3](C)=O)=[O:2] → C/C(=[NH+]/C[NH2:1])[O:2][C:3](C)=O ([1,5] shift of a group): broken N1-C3; formed O2-C3; Ea = 60 ± 3 kJ/mol, energy change 9 ± 3 kJ/mol

CC(=O)[NH:2]C[NH2+:1][C:3](C)=O → CC(=O)[NH+:2](C[NH2:1])[C:3](C)=O ([1,3] shift of a group): broken N1-C3; formed N2-C3; Ea = 110 ± 3 kJ/mol, energy change 88 ± 3 kJ/mol

CC(=O)NC[NH2+:1]C(C)=[O:2] → CC(=O)NC/[NH+:1]=C(\C)[OH:2] ([1,3] hydrogen shift): broken N1-H3; formed H3-O2; Ea = 184 ± 3 kJ/mol, energy change -28 ± 3 kJ/mol


CC/C([OH:4])=[CH:5]\O.N#C[C-:1]1[S+:2]2O[C:3]12F → CCC(=[O:4])[C@H:5](O)[C@@:3]1(F)O[S:2][C@@H:1]1C#N (two become one): broken S2-C3, O4-H6; formed C1-H6, C3-C5; Ea = 62 ± 4 kJ/mol, energy change -196 ± 4 kJ/mol

CC/C([OH:3])=[CH:4]\O.FC12O[S+]1[C-]2[C:2]#[N:1] → CCC(=[O:3])[CH:4](O)[C:2]([C-]1[S+]2OC12F)=[NH:1] (addition): broken O3-H5; formed N1-H5, C2-C4; Ea = 71 ± 4 kJ/mol, energy change -122 ± 4 kJ/mol

CC/C([OH:4])=[CH:5]\O.N#C[C-:1]1[S+:2]2O[C:3]12F → CCC(=[O:4])[C@H:5](O)[C@@:1]1(C#N)[S:2]O[C@@H:3]1F (two become one): broken S2-C3, O4-H6; formed C1-C5, C3-H6; Ea = 117 ± 4 kJ/mol, energy change -179 ± 4 kJ/mol

CC/C([OH:4])=[CH:5]\O.N#C[C-:1]1[S+:2]2O[C:3]12F → CCC(=[O:4])[CH:5](O)/[C:1](C#N)=[C:3](/F)O[SH:2] (two become one): broken C1-S2, S2-C3, O4-H6; formed C1-C5, S2-H6; Ea = 181 ± 4 kJ/mol, energy change -175 ± 4 kJ/mol

CC/C(O)=C\[OH:3].FC12O[S+]1[C-]2[C:2]#[N:1] → CC/C(O)=C\[O:3][C:2]([C-]1[S+]2OC12F)=[NH:1] (addition): broken O3-H4; formed N1-H4, C2-O3; Ea = 209 ± 4 kJ/mol, energy change -62 ± 4 kJ/mol


OOC(=[O:1])[O:2][CH2:3][OH:4] → OOC([OH:1])=[O:2].[CH2:3]=[O:4] (loss of formaldehyde): broken O2-C3, O4-H5; formed O1-H5; Ea = 103 ± 1 kJ/mol, energy change 70 ± 1 kJ/mol

O=[C:1]([O:2]O)[O:3][CH2:4][OH:5] → O=[C:1]=[O:3].O[OH:2].[CH2:4]=[O:5] (fragmentation): broken C1-O2, O3-C4, O5-H6; formed O2-H6; Ea = 155 ± 1 kJ/mol, energy change 60 ± 1 kJ/mol

O=C(OO)O[CH2:1][OH:2] → O=C(OO)O[CH:1]=[O:2].[H:3][H:4] (loss of hydrogen): broken C1-H3, O2-H4; formed H3-H4; Ea = 401 ± 1 kJ/mol, energy change 110 ± 1 kJ/mol


CN1C(=N)[C:2](=[S:3])[CH2:1]1 → CN1C(=N)[C@H:2]2[C@@H:1]1[S:3]2 (rearrangement): broken C1-H4; formed C1-S3, C2-H4; Ea = 212 ± 2 kJ/mol, energy change 21 ± 2 kJ/mol

C[N:1]1[CH2:2][C:3](=S)[C:4]1=N → C[N:1]=[CH2:2].N=[C:4]=[C:3]=S (retro-[2+2] cycloaddition): broken N1-C4, C2-C3; Ea = 278 ± 9 kJ/mol, energy change 210 ± 9 kJ/mol

C[N:1]1CC(=S)[C:2]1=[NH:3] → C[NH:1]CC(=S)[C:2]#[N:3] (rearrangement): broken N1-C2, N3-H4; formed N1-H4; Ea = 323 ± 2 kJ/mol, energy change -29 ± 2 kJ/mol

CN1C[C:1](=S)[C:2]1=[NH:3] → CN(C[CH:1]=S)[C:2]#[N:3] (rearrangement): broken C1-C2, N3-H4; formed C1-H4; Ea = 356 ± 2 kJ/mol, energy change -8 ± 2 kJ/mol